Easiest reactions found, calculated (gas phase, electronic energies; reactants and products apart; closed-shell steps only)

Start: CNC(=O)C(F)=C(C)C

| product | barrier (kcal/mol) | reaction energy (kcal/mol) |
|---|---|---|
| C=C(C)/C(F)=C(\O)NC | 41 ± 1 | 29 ± 1 |
| C/N=C(/O)C(F)=C(C)C | 48 ± 1 | 17 ± 1 |
| CNC(C)(C)C(F)=C=O | 68 ± 1 | 39 ± 1 |
| CC(C)C1(F)C(=O)N1C | 73 ± 1 | 32 ± 1 |

* * *

Start: Nn1ccoc1=S

| product | barrier (kcal/mol) | reaction energy (kcal/mol) |
|---|---|---|
| N=[N+]1[CH-]COC1=S | 96 ± 1 | 30 ± 1 |

* * *

Start: CCC(F)CC(C)(C)C

| product | barrier (kcal/mol) | reaction energy (kcal/mol) |
|---|---|---|
| CC/C=C/C(C)(C)C.F | 58 ± 1 | 14 ± 1 |
| C/C=C\CC(C)(C)C.F | 60 ± 1 | 14 ± 1 |
| C.CCC(F)C=C(C)C | 93 ± 2 | 20 ± 1 |
| C=C(C)C.CCC(C)F | 111 ± 1 | 21 ± 1 |

* * *

Start: B[C@]12C[C@H]1C2.O=CCC(=O)F

| product | barrier (kcal/mol) | reaction energy (kcal/mol) |
|---|---|---|
| O=C(F)CCOB[C@]12C[C@H]1C2 | 7 ± 1 | -55 ± 1 |

* * *

Start: C[BH2-]OC(=[NH2+])C1=CC(=O)NC1=O

| product | barrier (kcal/mol) | reaction energy (kcal/mol) |
|---|---|---|
| CBO/C(N)=C1\CC(=O)NC1=O | 23 ± 1 | -32 ± 1 |
| C[BH2-][OH+]C(=N)C1=CC(=O)NC1=O | 63 ± 1 | 25 ± 1 |
| C[BH2-]OC(=[NH2+])C1=CC(=O)N=C1O | 72 ± 1 | 23 ± 1 |
| C=C(C(=[NH2+])O[BH2-]C)C(=O)N=C=O | 114 ± 1 | 20 ± 1 |

* * *

Start: C#CC/C=N/OC(=O)CC(F)F

| product | barrier (kcal/mol) | reaction energy (kcal/mol) |
|---|---|---|
| C#CCC#N.O=C(O)CC(F)F | 40 ± 1 | -32 ± 1 |
| C#CC/C=N/OC(=O)/C=C/F.F | 68 ± 1 | 20 ± 1 |
| O=C(CC(F)F)On1cccc1 | 70 ± 1 | -34 ± 1 |
| C#CC/C=N/O/C(O)=C\C(F)F | 72 ± 1 | 21 ± 1 |
| C#CCCN=O.O=C=CC(F)F | 81 ± 1 | 50 ± 1 |

* * *

Start: COC(=O)/C=N\OC(=O)CC#N

| product | barrier (kcal/mol) | reaction energy (kcal/mol) |
|---|---|---|
| CO/C(=C/N=O)OC(=O)CC#N | 37 ± 1 | 31 ± 1 |
| C#N.COC(=O)OC(=O)CC#N | 59 ± 1 | -26 ± 1 |
| COC(=O)/C=N\O/C(O)=C\C#N | 65 ± 1 | 13 ± 1 |
| COC(O)(C#N)OC(=O)CC#N | 69 ± 1 | -26 ± 1 |
| C=O.N#CCC(=O)ONC=C=O | 73 ± 1 | 42 ± 1 |

* * *

Start: C[C@@]1(O)CS[C@H]1S

| product | barrier (kcal/mol) | reaction energy (kcal/mol) |
|---|---|---|
| CC(O)(C=S)CS | 41 ± 1 | 2 ± 1 |
| CC(O)CSC=S | 69 ± 1 | 1 ± 1 |
| CC1=CSC1S.O | 77 ± 1 | 18 ± 1 |
| CSC(S)C(C)=O | 79 ± 1 | -5 ± 1 |
| CC(=O)CSCS | 79 ± 1 | -5 ± 1 |
| C/C(O)=C\S.C=S | 79 ± 2 | 30 ± 1 |

* * *

Start: CCCC(F)c1ccncc1

| product | barrier (kcal/mol) | reaction energy (kcal/mol) |
|---|---|---|
| CC/C=C/c1ccncc1.F | 61 ± 1 | 11 ± 1 |
| F[C@@H]1CCC[C@H]2C=C1CC=N2 | 88 ± 1 | 43 ± 1 |
| F[C@@H]1CCC[C@@H]2C=NC=C[C@@H]12 | 123 ± 1 | 12 ± 1 |

* * *

Start: O=C(O)CCC(F)c1cccs1

| product | barrier (kcal/mol) | reaction energy (kcal/mol) |
|---|---|---|
| F.O=C(O)C/C=C\c1cccs1 | 61 ± 1 | 13 ± 1 |
| OC1=CC[C@@H](F)[C@@H]2SC=C[C@H]2O1 | 67 ± 1 | 38 ± 1 |
| OC1(O)CCC(F)=C2SC=CC21 | 75 ± 1 | 22 ± 1 |
| CCC(F)c1cccs1.O=C=O | 78 ± 1 | -4 ± 1 |
| OC(O)=CCC(F)c1cccs1 | 79 ± 1 | 26 ± 1 |
| O.O=C=CCC(F)c1cccs1 | 80 ± 1 | 39 ± 1 |
| O=C(O)CCC(F)C=C=CC=S | 106 ± 1 | 47 ± 1 |

* * *

Start: C/C(Br)=C1/NP1.C/C=C\C(=O)O

| product | barrier (kcal/mol) | reaction energy (kcal/mol) |
|---|---|---|
| C[C@@H](CC(=O)O)[C@@](C)(Br)C1=NP1 | 26 ± 1 | -32 ± 1 |
| C[C@@H](CC(=O)O)[C@](C)(Br)C1=NP1 | 28 ± 1 | -32 ± 1 |
| CC[C@@H](C(=O)O)[C@](C)(Br)C1=PN1 | 30 ± 1 | -15 ± 1 |
| CC[C@@H](C(=O)O)[C@@](C)(Br)C1=PN1 | 32 ± 1 | -14 ± 1 |

* * *

Start: O=C=C1C[C@@H]1[C@@H]1N=CS1

| product | barrier (kcal/mol) | reaction energy (kcal/mol) |
|---|---|---|
| O=C=C1CC1/C=N/C=S | 17 ± 1 | -1 ± 1 |
| O=C=C1CC1/C=N\C=S | 22 ± 1 | -1 ± 1 |
| O=C=C1C=CN=CSC1 | 42 ± 2 | -32 ± 1 |
| O=C(C1=CC1)C1N=CS1 | 50 ± 1 | 17 ± 1 |
| [O+]#C[C@]12C=N[C@H]([S-])[C@H]1C2 | 51 ± 1 | 25 ± 1 |
| O=C1C2=C[C@@H]2[C@@H]2N[C@H]1S2 | 53 ± 1 | 19 ± 1 |
| C#N.O=C=C1CC1C=S | 53 ± 1 | 8 ± 1 |